Calculated reaction path (gas phase, electronic energies; ±1.8 kJ/mol)

C=CCOC/C=C/CN → C=CC=O.C=CCCN

Reactant (Å):
C -1.68 2.40 0.81
C -0.79 2.61 -0.14
C 0.66 2.24 -0.05
O 1.00 1.64 1.19
C 1.41 0.29 1.08
C 0.31 -0.61 0.60
C 0.39 -1.35 -0.51
C -0.68 -2.29 -0.98
N -0.29 -3.71 -0.97
H -2.71 2.70 0.68
H -1.40 1.94 1.75
H -1.08 3.08 -1.07
H 0.93 1.58 -0.88
H 1.27 3.15 -0.15
H 1.72 0.01 2.08
H 2.27 0.20 0.41
H -0.59 -0.64 1.20
H 1.30 -1.32 -1.10
H -0.98 -2.04 -2.00
H -1.56 -2.18 -0.35
H 0.46 -3.86 -1.63
H 0.07 -3.95 -0.06

Transition state (Å), 182 kJ/mol above it:
C -1.72 2.00 0.95
C -0.96 2.07 -0.14
C 0.49 1.78 -0.12
O 1.08 1.67 1.04
C 1.54 -0.06 1.56
C 0.57 -0.84 0.94
C 0.56 -0.82 -0.46
C -0.55 -1.48 -1.25
N -0.36 -2.91 -1.48
H -2.79 2.17 0.91
H -1.27 1.79 1.91
H -1.39 2.30 -1.11
H 0.41 0.53 -0.61
H 1.09 2.21 -0.93
H 1.52 0.11 2.62
H 2.52 -0.01 1.11
H -0.36 -1.03 1.47
H 1.54 -0.84 -0.94
H -0.65 -0.99 -2.22
H -1.49 -1.33 -0.72
H 0.48 -3.07 -2.02
H -0.22 -3.38 -0.59

Product (Å), at -5 kJ/mol:
C -0.38 2.70 0.58
C 0.09 2.95 -0.65
C 1.38 2.41 -1.11
O 2.04 1.59 -0.51
C 0.10 -0.70 2.10
C -0.79 -0.95 1.14
C -0.53 -0.81 -0.33
C -0.57 -2.16 -1.05
N 0.47 -3.11 -0.67
H -1.32 3.11 0.91
H 0.17 2.08 1.26
H -0.45 3.59 -1.34
H -1.28 -0.15 -0.77
H 1.74 2.81 -2.08
H -0.15 -0.83 3.14
H 1.09 -0.35 1.85
H -1.78 -1.31 1.42
H 0.45 -0.35 -0.48
H -0.50 -2.00 -2.12
H -1.54 -2.64 -0.87
H 1.38 -2.70 -0.84
H 0.43 -3.27 0.33

Bond lengths, start to saddle to product (Å; atoms in order): C3–H13 1.09, 1.34, 3.72; O4–C5 1.42, 1.87, 3.98; C7–H13 3.00, 1.38, 1.09


CCCC(S)S → CCCC=S.S (loss of hydrogen sulfide)

Reactant (Å):
C 0.97 0.97 1.98
C 0.37 -0.11 1.10
C 0.13 0.39 -0.32
C -0.41 -0.68 -1.26
S -0.34 -0.01 -2.95
S -2.06 -1.29 -0.81
H 0.31 1.83 2.05
H 1.93 1.32 1.59
H 1.14 0.60 2.99
H -0.57 -0.46 1.52
H 1.04 -0.97 1.06
H 1.08 0.76 -0.74
H -0.56 1.24 -0.31
H 0.22 -1.56 -1.21
H -0.97 -1.03 -3.54
H -2.71 -0.15 -1.10

Transition state (Å), 194 kJ/mol above it:
C 1.02 0.96 2.02
C 0.39 -0.13 1.17
C 0.12 0.35 -0.25
C -0.51 -0.76 -1.08
S -0.76 0.05 -2.81
S -2.16 -1.25 -0.66
H 0.35 1.82 2.09
H 1.96 1.30 1.60
H 1.21 0.61 3.03
H -0.54 -0.47 1.60
H 1.06 -1.00 1.13
H 1.06 0.68 -0.71
H -0.57 1.20 -0.22
H 0.19 -1.57 -1.26
H -1.17 -1.09 -3.38
H -2.06 0.16 -2.22

Product (Å), at 68 kJ/mol:
C 1.14 1.04 1.95
C 0.50 -0.22 1.39
C -0.23 0.05 0.07
C -0.79 -1.20 -0.52
S -0.60 0.70 -3.77
S -2.35 -1.51 -0.78
H 0.39 1.80 2.13
H 1.87 1.44 1.25
H 1.65 0.84 2.89
H -0.21 -0.64 2.11
H 1.26 -0.99 1.22
H 0.47 0.48 -0.65
H -1.04 0.77 0.22
H -0.05 -1.96 -0.77
H -0.86 -0.61 -3.83
H -1.55 0.88 -2.85

Bond lengths, start to saddle to product (Å; atoms in order): C4–S5 1.82, 1.93, 3.77; S6–H16 1.34, 2.10, 3.26; S5–H16 3.01, 1.43, 1.34


CN[C@@H]1[C@@H]2C[C@@H]21 → C/N=C/C1CC1

Reactant (Å):
C -2.08 0.25 0.33
N -1.03 0.63 -0.59
C -0.03 -0.39 -0.74
C 0.88 -0.86 0.36
C 1.64 0.41 0.58
C 1.41 -0.07 -0.81
H -2.61 -0.62 -0.06
H -2.80 1.06 0.42
H -1.71 -0.01 1.33
H -0.59 1.49 -0.29
H -0.37 -1.19 -1.40
H 1.16 -1.86 0.64
H 2.65 0.30 0.97
H 1.13 1.29 0.95
H 2.14 -0.39 -1.53

Transition state (Å), 157 kJ/mol above it:
C -2.39 0.03 -0.10
N -1.02 0.50 -0.19
C -0.09 -0.29 -0.75
C 1.26 -0.53 1.20
C 1.87 0.64 0.52
C 1.27 -0.21 -0.56
H -2.66 -0.46 -1.03
H -3.05 0.89 0.05
H -2.52 -0.67 0.72
H -0.68 0.97 0.63
H -0.47 -1.00 -1.47
H 2.01 -1.34 1.22
H 2.95 0.73 0.41
H 1.40 1.61 0.67
H 1.91 -0.84 -1.16

Product (Å), at -110 kJ/mol:
C -2.54 0.05 -0.40
N -1.19 0.01 0.13
C -0.27 -0.39 -0.65
C 1.49 -0.29 1.22
C 1.75 0.86 0.31
C 1.15 -0.42 -0.23
H -2.59 -0.26 -1.46
H -2.93 1.06 -0.31
H -3.18 -0.61 0.19
H 0.64 -0.20 1.89
H -0.49 -0.71 -1.67
H 2.34 -0.85 1.58
H 2.77 1.09 0.03
H 1.07 1.70 0.37
H 1.79 -1.03 -0.85

Bond lengths, start to saddle to product (Å; atoms in order): N2–H10 1.01, 1.01, 2.55; C3–C4 1.50, 2.39, 2.57; C4–H10 2.85, 2.52, 1.08